Isomers by computed energy, kJ/mol (gas phase, no zero-point energy; best shapes found; ±2 kJ/mol)

isomer,energy
C=CC(=O)CCC(C)=O,0
C=CC1(O)CCC(=C)O1,42
C=CC(=O)CCC(=C)O,47
C=C=C(O)CCC(C)=O,112

---

isomer,energy
CC/C=C\C=C=O,0
C/C=C/C1CC1=O,89
C=C[C@@H]1[C@H]2C[C@@]12O,168

---

isomer,energy
CC1=NC(C)CO1,0
C=CCNC(C)=O,8
C=CCOC(C)=N,75

---

isomer,energy
C=C1NC(=O)C1=O,0
C#CC(=O)C(N)=O,30
NC(=O)C1=CC1=O,65
C#CC(=O)C(=N)O,85
C#CC1(O)NC1=O,210
N=C1OC=C=C1O,212
C#CC1(O)OC1=N,219